Hydrogen transfer between molecules, calculated barrier and reaction energy (gas phase, electronic energies; relative to the pair in contact; products in contact)

(barrier, reaction energy; kcal/mol)
C[O-].O=C1C=CC(=O)C(c2ccncc2)=C1>>CO.O=C1C=C=C([O-])C=C1c1ccncc1  0.5 ± 1.1  -3.8 ± 1.1
Nc1ccc(C2=CC(=O)C=CC2=O)cc1.[NH4+]>>N.[NH2+]=C1C=CC(=C2C=C(O)C=CC2=O)C=C1  0.6 ± 1.1  -1.5 ± 1.1
CC(=O)[O-].NC1=CC(=O)C=CC1=O>>CC(=O)O.N=C1C=C([O-])C=CC1=O  1.3 ± 0.9  +0.1 ± 0.9
C=[N+]([O-])[O-].N=C=NCCc1ccccc1>>[CH2-][N+](=O)O.[N-]=C=NCCc1ccccc1  1.9 ± 1.1  -1.2 ± 1.1
O=C1C=CC(=O)C(c2ccc(F)cc2)=C1.[BH4-]>>B.O=C1C=CC([O-])=C(c2ccc(F)cc2)C1  6.0 ± 1.1  -2.0 ± 1.1
Nc1ccc(C2=CC(=O)C=CC2=O)cc1.[NH4+]>>N.[NH3+]c1ccc(C2=CC(=O)C=CC2=O)cc1  6.7 ± 1.1  +3.2 ± 1.1
CC#CC1=CC(=O)C=CC1=O.[BH4-]>>B.CC#CC1=CC(=O)CC=C1[O-]  7.0 ± 0.8  +4.2 ± 0.8
O=C1C=CC(=O)C(CO)=C1.[BH4-]>>B.O=C1C=C(CO)C([O-])=CC1  8.3 ± 0.8  +5.0 ± 0.8
C=C[O-].O=C1C=CC(=O)C([N+](=O)[O-])=C1>>C=CO.O=C1C=C=C([O-])C=C1[N+](=O)[O-]  9.9 ± 2.2  +9.2 ± 2.2
COCC1=CC(=O)C=CC1=O.[Cl-]>>CO/C=C1\C=C([O-])C=CC1=O.Cl  18.9 ± 0.8  +17.7 ± 0.8